Loss of acetylene: 6 computed examples (gas phase, electronic energies; products apart; closed-shell steps only; ±3 kJ/mol)

barrier, reaction energy in kJ/mol
C=CC/N=C/C(F)CC → C#C.C=NCC(F)CC: 290, 164
C=CCC(=C)[SiH3] → C#C.C=C(C)[SiH3]: 294, 156
C=CC/C=C/SCC=C → C#C.C=CCSCC=C: 314, 166
C=COP(C)/C(C=N)=N/C → C#C.C/N=C(\C=N)P(C)O: 353, 108
C=CN(C#CC)C(=O)CC → C#C.CC#C/N=C(\O)CC: 354, 184
C=CO[C@](C)(Br)[C@@H](NN)OC → C#C.CO[C@H](NN)[C@](C)(O)Br: 356, 114